Isomers, calculated energies in kcal/mol (gas phase, no zero-point energy; best shapes found; from a machine-learned potential)

C=C/C(C)=C\C(=S)CO < CC1=CC/C1=C(/S)CO < C=CC(C)=C=C(S)CO < C/C(C#CCO)=C/CS
0.0, 10.2 ± 0.6, 16.3 ± 0.6, 18.3 ± 0.6

CN(CBr)C1[C]NCS1 < CN(C#CNCS)CBr < CN(C#C[NH2+]C[S-])CBr
0.0, 10.2 ± 0.6, 44.8 ± 0.6

CC1=CN=C(Br)CN1C < C=C1C=NC(Br)CN1C < CN1CC=NC=C1CBr < C=C1[CH-]N=C(Br)C[NH+]1C
0.0, 1.8 ± 0.6, 4.3 ± 0.6, 48.7 ± 0.6

O=CC(C=O)C=O < O=C/C=C/C=[O+]\[O-] < O=C[C@H]1[C@@H]2OO[C@H]12
0.0, 89.0 ± 0.3, 93.7 ± 0.3

N=CC1=CNBSN1 < N=C1C=NBSC1N < NCC1=NSBN=C1 < N/C=C1\C=NBSN1 < N/C=C1\[CH-][NH+]=BSN1
0.0, 7.7 ± 0.6, 9.7 ± 0.6, 19.2 ± 0.6, 62.8 ± 2.1

CC(C)(Br)C(Cl)C=O < C[C@H](C=O)[C@](C)(Cl)Br < CC(C)(C=O)C(Cl)Br < CC(C)(Br)/C(Cl)=C\O < CC(C)(Br)[C@H]1O[C@@H]1Cl
0.0, 1.6 ± 0.6, 3.1 ± 0.6, 10.4 ± 0.6, 18.0 ± 0.6